Loss of formaldehyde, calculated (gas phase, no zero-point energy; products apart, ions in contact; closed-shell steps only; ±0.7 kcal/mol)

(barrier, reaction energy; kcal/mol)
- C[C@@]12C[C@]1(F)OCON2 → C=O.CC(=N)CC(=O)F: 25.6, -50.8
- C=C=C(CCC)SCO → C=CC(=S)CCC.C=O: 33.6, 2.9
- COC(OC(C)=O)C(C)=S → C=O.CC(=O)O/C=C(/C)S: 49.2, 15.1
- COP1C=CC1=O → C=O.O=C1CC=P1: 51.5, 27.8
- O=C(Cl)OCF → C=O.O=C(F)Cl: 64.3, 21.4
- C=C(C)C(C)(F)OCC#N → C/C(F)=C(/C)CC#N.C=O: 66.8, 15.3
- CC/[NH+]=C(/C)OCOC → C=O.CC/[NH+]=C(/C)OC: 71.1, 10.1